Calculated reactions (gas phase, electronic energies; relative to separate molecules; machine-learned potential)

reactant: FC1=[CH:1]P[CH2:2]1.Fn1o[nH]o[n:4][c:3]1F
product: FC1=[CH:2]P[C@H:1]1[C@:3]1(F)N(F)ONO[NH:4]1
bonds: broken C2–H5; formed C1–C3, H5–N4
barrier: 37.8 ± 0.9 kcal/mol

reactant: FC1=CP[CH2:1]1.Fc1no[nH]o[n:2]1[F:3]
product: FC1=C[PH+]=[CH:1]1.Fc1no[nH]o[n-:2]1.[FH:3]
bonds: broken C1–H4, N2–F3; formed H4–F3
barrier: 40.2 ± 2.2 kcal/mol

reactant: F[C:1]1=[CH:2]PC1.Fc1n[o:3][nH:4][o:5][n:6]1F
product: F/C(N=[O:3])=[N:6]\F.F[C@H:1]1CP[C@@H:2]1[N:4]=[O:5]
bonds: broken O3–N4, N4–H7, O5–N6; formed C1–H7, C2–N4
barrier: 68.9 ± 1.1 kcal/mol


reactant: NSP1N[C@@H](O)[C@@:1]([OH:2])([Br:3])O1
product: NSP1NC(O)[C:1](=[O:2])O1.[BrH:3]
bonds: broken C1–Br3, O2–H4; formed Br3–H4
barrier: 13.6 ± 0.7 kcal/mol

reactant: NSP1O[C@](O)(Br)[C@H:2]([OH:3])[NH:1]1
product: NSP(OC(O)(Br)[CH:2]=[O:3])[NH2:1]
bonds: broken N1–C2, O3–H4; formed N1–H4
barrier: 46.4 ± 0.7 kcal/mol

reactant: NSP1O[C@](O)(Br)[C@H:2]([OH:3])[NH:1]1
product: NSP1OC(O)(Br)[CH:2]=[N:1]1.[OH2:3]
bonds: broken N1–H4, C2–O3; formed O3–H4
barrier: 49.5 ± 0.7 kcal/mol

reactant: N[S:1][P:2]1O[C@](O)(Br)[C@H](O)[NH:3]1
product: N[SH:1].O[C@H]1[C@@](O)(Br)O[P:2]=[N:3]1
bonds: broken S1–P2, N3–H4; formed S1–H4
barrier: 52.9 ± 0.7 kcal/mol


reactant: CC(C)/C(=C(\O)[SH:3])[O:1][NH2:2]
product: CC(C)C(C(O)=[S:3])=[O:1].[NH3:2]
bonds: broken O1–N2, S3–H4; formed N2–H4
barrier: 13.8 ± 0.6 kcal/mol

reactant: CC(C)/C(ON)=[C:1](\[OH:2])[SH:3]
product: CC(C)C(ON)=[C:1]=[S:3].[OH2:2]
bonds: broken C1–O2, S3–H4; formed O2–H4
barrier: 43.2 ± 0.6 kcal/mol

reactant: CC(C)/C(ON)=[C:1](\[OH:2])[SH:3]
product: CC(C)C(ON)=[C:1]=[O:2].[SH2:3]
bonds: broken C1–S3, O2–H4; formed S3–H4
barrier: 50.2 ± 0.7 kcal/mol

reactant: C[CH:2](/C(ON)=C(/S)[OH:3])[CH3:1]
product: C/[CH:2]=C(\ON)C(S)=[O:3].[CH4:1]
bonds: broken C1–C2, O3–H4; formed C1–H4
barrier: 59.2 ± 0.7 kcal/mol